Easiest reactions found, calculated (electronic energies, gas phase; reactants and products apart; closed-shell steps only)

C/C=C(\C)C[C@@]1(O)C[C@H]1C
  C/C=C(\C)CC(=O)C(C)C   activation energy 276 ± 9 kJ/mol   ΔE -90 ± 2 kJ/mol
  C/C=C/C(O)C/C(C)=C/C   activation energy 291 ± 2 kJ/mol   ΔE -28 ± 2 kJ/mol
  C/C=C(\C)CC(=O)CCC   activation energy 292 ± 2 kJ/mol   ΔE -86 ± 2 kJ/mol
  C[C@@H]1C[C@]2(C[C@H]2C)O[C@H]1C   activation energy 306 ± 2 kJ/mol   ΔE -39 ± 2 kJ/mol
  C/C=C(\C)CC1=C(C)C1.O   activation energy 348 ± 2 kJ/mol   ΔE 144 ± 2 kJ/mol  (loss of water)

C=CCCC1(C)CC1
  C=CC/C=C(\C)CC   activation energy 327 ± 8 kJ/mol   ΔE -27 ± 1 kJ/mol
  C=CCCC(=C)CC   activation energy 328 ± 8 kJ/mol   ΔE -24 ± 1 kJ/mol
  C[C@@H]1CC[C@]2(C)C[C@H]12   activation energy 376 ± 2 kJ/mol   ΔE -86 ± 1 kJ/mol

CC1=C(C)C(S)CC1
  CC1=CCC=C1C.S   activation energy 203 ± 2 kJ/mol   ΔE 74 ± 2 kJ/mol  (loss of hydrogen sulfide)
  C[C@@H]1CC[C@H]2S[C@@]12C   activation energy 227 ± 2 kJ/mol   ΔE -7 ± 2 kJ/mol
  CC/C(C)=C(/C)C=S   activation energy 318 ± 2 kJ/mol   ΔE 63 ± 2 kJ/mol
  C/C=C(\C)CCC=S   activation energy 324 ± 2 kJ/mol   ΔE 87 ± 2 kJ/mol
  C/C=C(\C)C/C=C\S   activation energy 398 ± 9 kJ/mol   ΔE 89 ± 2 kJ/mol

CC1=C2NC12.CCB(C)NC
  CCB(C)N(C)C1NC=C1C   activation energy 71 ± 3 kJ/mol   ΔE -279 ± 3 kJ/mol